Ring closure (ring of 4): 10 computed examples (gas phase, no zero-point energy; closed-shell steps only)

(barrier, reaction energy; kcal/mol)
O=C=CC(F)=S>>O=C1C=C(F)S1  8.5 ± 0.4  7.0 ± 0.4
NC12C=C(C=CC1)ON2>>N[C@@]12C[C@H]3C=C(ON1)[C@H]32  33.1 ± 0.7  4.7 ± 0.6
C=C(C)C(=C)C(O)S>>CC1=C(C(O)S)CC1  43.0 ± 0.6  4.9 ± 0.6
C/C=C(/N)C(=S)Br>>CC1SC(Br)=C1N  30.0 ± 2.1  0.5 ± 0.5
CC(=S)/N=C/N>>CC1=NC(N)S1  13.8 ± 0.4  10.9 ± 0.4
C=NC(Cl)=C=COCC>>CCO/C=C1\CN=C1Cl  32.6 ± 0.6  -13.7 ± 0.6
C=CC(=C)CSC=O>>O=CSCC1=CCC1  45.8 ± 0.6  9.4 ± 0.6
O=NC1=COCC1=O>>O=C1COC2ON=C12  35.1 ± 0.6  25.7 ± 0.6
C[SiH2]C#CC(C)(C)N>>C[SiH2]C1=[C-]C(C)(C)[NH2+]1  64.0 ± 0.6  62.2 ± 0.6
O=C1CC=C1/C(F)=C(\Cl)Br>>O=C1C[C@@H]2C1=C(F)[C@@]2(Cl)Br  53.8 ± 0.7  24.6 ± 0.7